[1,3] hydrogen shift, calculated barrier and reaction energy (electronic energies, gas phase; closed-shell steps only; from a machine-learned potential, ±0.8 kcal/mol)

barrier, reaction energy in kcal/mol
- CNC(=O)CN[N+](=O)[O-] → CNC(=O)C/N=[N+](\[O-])O: 40.0, 8.7
- O=c1cc(C(F)F)[nH]c(=O)[nH]1 → O=c1nc(O)cc(C(F)F)[nH]1: 45.4, 12.0
- CC(C)CC(=O)NCC(F)(F)F → CC(C)C/C(O)=N\CC(F)(F)F: 46.6, 13.3
- O=c1cc(B(O)O)[nH]c(=O)[nH]1 → O=c1nc(O)cc(B(O)O)[nH]1: 46.6, 13.7
- O=c1cc(Cl)[nH]c(=O)[nH]1 → O=c1cc(Cl)[nH]c(O)n1: 50.0, 17.7
- CC(=O)OC1NC(=O)NC1=O → CC(=O)OC1NC(O)=NC1=O: 55.2, 18.2
- O=C1NC(=O)C([SiH3])N1 → O=C1N=C(O)C([SiH3])N1: 56.4, 15.7
- C/C=C(/PC)N([SiH3])C(C)=O → C/C=C(/[P-]C)[NH+]([SiH3])C(C)=O: 68.8, 58.7
- CN(C)CNC(=O)CC(=O)OO → CN(C)C[NH2+]/C([O-])=C\C(=O)OO: 70.8, 21.4
- CC(C)CNC(=O)CB(O)O → CC(C)C[NH2+]C(=O)C=[B-](O)O: 71.2, 29.8